Computed reactions, easiest found (electronic energies, gas phase; machine-learned potential, ±3 kJ/mol)

reaction, barrier, reaction energy (kJ/mol)
C[C@]1(S)CC=C2OC[C@H]21 >> CC(=S)CCC1=CCO1  148  +4
C[C@]1(S)CC=C2OC[C@H]21 >> C=CC(C)(S)CC=C=O  166  -65
C[C@]1(S)CC=C2OC[C@H]21 >> CC(=S)C/C=C1\CCO1  299  -20